Easiest reactions found, calculated (gas phase, electronic energies; reactants and products apart; closed-shell steps only)

COC1(O)NCC=C(C)S1

| product | reaction energy (kcal/mol) | barrier (kcal/mol) |
|---|---|---|
| COC(=O)NC/C=C(/C)S | -14 ± 1 | 19 ± 1 |
| C=CC(C)=S.COC(=N)O | 17 ± 1 | 34 ± 1 |
| COC1([O-])[NH2+]CC=C(C)S1 | 15 ± 1 | 40 ± 1 |

* * *

C/N=C(\N)O.O=C1C=NC1

| product | reaction energy (kcal/mol) | barrier (kcal/mol) |
|---|---|---|
| CN(C(=N)O)C1(O)C=NC1 | -9 ± 1 | 36 ± 1 |
| C/N=C(\N)OC1(O)C=NC1 | -11 ± 1 | 42 ± 1 |
| C/N=C\C(=O)O/C(N)=N/C | -24 ± 1 | 53 ± 1 |

* * *

C=C(F)C(N)N(CO)NCF

| product | reaction energy (kcal/mol) | barrier (kcal/mol) |
|---|---|---|
| C=NN(CO)C(N)C(=C)F.F | 10 ± 1 | 46 ± 1 |
| C=C(F)C(N)NNCF.C=O | 19 ± 1 | 82 ± 1 |
| C=C(F)C=N.OCNNCF | 19 ± 1 | 84 ± 1 |
| C=C=C(N)N(CO)NCF.F | 26 ± 1 | 88 ± 1 |

* * *

C[C@@]1(S)CC=C(S)[C@@]1(O)F

| product | reaction energy (kcal/mol) | barrier (kcal/mol) |
|---|---|---|
| CC1(S)CC=C(S)C1=O.F | 2 ± 1 | 40 ± 1 |
| C[C@]12CC[C@](S)(S1)[C@@]2(O)F | 4 ± 1 | 47 ± 2 |
| C[C@@]1(S)CCC(=S)[C@@]1(O)F | -2 ± 1 | 57 ± 1 |
| CC1=CC=C(S)C1(O)F.S | 22 ± 1 | 71 ± 1 |
| C/C=C(/S)C(O)(F)C(C)=S | 18 ± 1 | 76 ± 1 |
| CC(S)(C/C=C/S)C(=O)F | 4 ± 1 | 83 ± 1 |

* * *

C[C@@H](N)C1=N[C@@H](F)OC1=C=O

| product | reaction energy (kcal/mol) | barrier (kcal/mol) |
|---|---|---|
| CC(N)c1ncoc1C(=O)F | -33 ± 1 | 52 ± 1 |

* * *

C=C(O)C(=C)C/C=N/C

| product | reaction energy (kcal/mol) | barrier (kcal/mol) |
|---|---|---|
| C=C1CC(NC)CC1=O | -17 ± 1 | 32 ± 1 |
| C/N=C/CC1(C)CC1=O | 16 ± 1 | 58 ± 1 |
| C=C1C=CN(C)C1(C)O | -13 ± 1 | 62 ± 1 |
| CC1=C(O)CN(C)[C]C1 | 20 ± 1 | 64 ± 1 |

* * *

C[SiH2][C@@H]1C=C[C@H](C)N1

| product | reaction energy (kcal/mol) | barrier (kcal/mol) |
|---|---|---|
| C[SiH2][C@H]1N[C@]2(C)C[C@H]12 | 27 ± 1 | 68 ± 1 |
| C=C/C=C\C(N)[SiH2]C | 12 ± 1 | 68 ± 1 |
| C[SiH2][C@H]1C=N[C@@H](C)C1 | -12 ± 1 | 79 ± 1 |

* * *

C1O[SiH2]1.CP(C)CS

| product | reaction energy (kcal/mol) | barrier (kcal/mol) |
|---|---|---|
| CO[SiH2]SCP(C)C | -59 ± 1 | 22 ± 1 |
| CP(C)C(S)C[SiH2]O | -59 ± 1 | 50 ± 1 |
| C[SiH2]OSCP(C)C | -42 ± 1 | 57 ± 2 |

* * *

O=NC1CCCC=C1Cl

| product | reaction energy (kcal/mol) | barrier (kcal/mol) |
|---|---|---|
| ON1[C@@H]2CCC=C[C@@]21Cl | 9 ± 1 | 37 ± 1 |
| O/N=C1\CCCC=C1Cl | -19 ± 1 | 63 ± 1 |
| O/N=C1/CCCC=C1Cl | -14 ± 1 | 64 ± 1 |
| Cl.O=NC1=C=CCCC1 | 62 ± 1 | 86 ± 1 |

* * *

C=C1CCOC(C)C1=C

| product | reaction energy (kcal/mol) | barrier (kcal/mol) |
|---|---|---|
| C=C(CC=O)/C(C)=C/C | -1 ± 1 | 63 ± 1 |
| C=C=C(C)CCOC=C | 31 ± 1 | 71 ± 1 |
| C=C1CCO[C@@H]2C[C@]12C | 10 ± 1 | 75 ± 2 |
| C=C1[C@]2(C)CCO[C@]12C | 19 ± 1 | 77 ± 1 |
| C=CC(=C)C(=C)CCO | 14 ± 1 | 77 ± 1 |
| C=CC(=C)C(=C)C(C)O | 11 ± 1 | 79 ± 1 |
| C=C(CC)C(=C)C(C)=O | -3 ± 1 | 92 ± 2 |

* * *

CC#CC1=CCCC1

| product | reaction energy (kcal/mol) | barrier (kcal/mol) |
|---|---|---|
| C=C=C=C1CCCC1 | 13 ± 1 | 75 ± 1 |
| CC=C=C1C=CCC1 | 2 ± 1 | 84 ± 1 |
| C=C=C=C=CCCC | 38 ± 1 | 105 ± 1 |

* * *

FC(F)C1=CCC[C@@H]1[C@H]1CO1

| product | reaction energy (kcal/mol) | barrier (kcal/mol) |
|---|---|---|
| O=CCC1CCC=C1C(F)F | -23 ± 1 | 58 ± 2 |
| OC/C=C1\CCC=C1C(F)F | -15 ± 1 | 61 ± 1 |
| CC(=O)C1CCC=C1C(F)F | -29 ± 1 | 61 ± 2 |